Isomers, calculated energies in kcal/mol (electronic energies, gas phase; best shapes found)

isomer,energy
C[C@]1(CN)SNC[C@@]1(C)O,0.0
CNSC(C)(CN)C(C)=O,10.4 ± 0.7
CN1S[C@@](C)(CN)[C@@]1(C)O,18.7 ± 0.7
CNS[C@@]1(C)CN[C@@]1(C)O,22.6 ± 0.7

---

isomer,energy
CC1(C)CCSC(F)=N1,0.0
C=CC(C)(C)NC(F)=S,14.1 ± 0.7
CC(C)=CCSC(=N)F,16.6 ± 0.6
C=C(C)CCSC(=N)F,17.9 ± 0.6
CC1N(C(F)=S)C1(C)C,24.7 ± 0.7
CC(C)(CC=S)/N=C/F,25.5 ± 0.6
C=CC(C)(C)/N=C(/F)S,26.6 ± 0.6
C=CSC(F)N=C(C)C,29.3 ± 0.7
CC(C)(CC[S-])[N+]#CF,82.0 ± 2.1

---

isomer,energy
CC1=CC(C)C(N)=C1S,0.0
CC1=CC=C(N)C1(C)S,1.9 ± 0.6
CC1=C(S)C(C)(N)C=C1,5.2 ± 0.6
CC1=CC=C(C)C1(N)S,7.0 ± 0.6
CC1=CC(N)C(C)=C1S,7.0 ± 0.6
CC1=C(S)[C@@]2(C)N[C@H]2C1,17.6 ± 0.6
CC1=C[C@@H]2N[C@]2(C)[C@H]1S,21.1 ± 0.6

---

isomer,energy
C[C@@]1(F)O[C@H](Br)NC1=O,0.0
C[C@@]1(F)O[C@H](Br)N=C1O,9.0 ± 0.6
C[C@@H](F)O[C@H](Br)N=C=O,11.1 ± 0.6
C[C@@]1(F)OC=N[C@]1(O)Br,12.4 ± 0.6
CC(=O)C(O)(F)/N=C\Br,21.0 ± 0.6
C=C(F)/C(O)=N\C(O)Br,29.9 ± 0.6
C[C@@]1(F)O[C@]1(O)/N=C/Br,39.5 ± 0.6

---

isomer,energy
O=S1CC=NNC1,0.0
CS(=O)CC=[N+]=[N-],11.2 ± 0.5
CS(=O)/C=C/N=N,17.6 ± 0.5
CS(=O)/C=C\N=N,19.8 ± 0.6
CS1(=O)=NN=CC1,24.3 ± 0.5
CSC/C=N\N=O,27.6 ± 0.5
C[S+](O)/C=C\N=[N-],36.4 ± 0.5
CN=[N+]=CCS[O-],37.4 ± 2.1
[CH2-][S+](O)CC=[N+]=[N-],39.2 ± 0.5

---

isomer,energy
CC(C)=C(C)[C@@H](C)[C@H](C)F,0.0
C=C(C)[C@H](C)[C@@H](C)[C@H](C)F,0.2 ± 0.7
C=C(C(C)C)[C@@H](C)[C@H](C)F,0.9 ± 0.7
C=CC[C@H](C)[C@@H](C)[C@H](C)F,2.9 ± 0.7
C[C@H](F)[C@H](C)[C@@]1(C)C[C@H]1C,6.1 ± 0.7